Calculated reactions, lowest barriers found (gas phase, electronic energies; reactants and products apart; closed-shell steps only; ±0.5 kcal/mol)

Start: C/N=C(\O)NBr.O=C(S)Br
1. CNC(=O)NBr.OC(=S)Br; barrier -5 kcal/mol, ΔE -9 kcal/mol
2. C/N=C(\O)NBr.OC(=S)Br; barrier 18 kcal/mol, ΔE 9 kcal/mol
3. Br.C=NC(=O)NBr.O=CS; barrier 35 kcal/mol, ΔE 11 kcal/mol
Start: C[SiH2]C(C)(C)NN
1. CC(C)=N.C[SiH2]N; barrier 46 kcal/mol, ΔE -31 kcal/mol
2. CC(C)[SiH](C)NN; barrier 72 kcal/mol, ΔE -23 kcal/mol
3. C.C[SiH2]/C(C)=N/N; barrier 97 kcal/mol, ΔE 5 kcal/mol
Start: C=NC#CCCC
1. C=C.C=C=CN=C; barrier 60 kcal/mol, ΔE 25 kcal/mol
2. CCC=C=C=NC; barrier 72 kcal/mol, ΔE 2 kcal/mol
3. C=N[C][C@H]1C[C@@H]1C; barrier 73 kcal/mol, ΔE 14 kcal/mol
4. CN=C=C1CC1C; barrier 75 kcal/mol, ΔE 6 kcal/mol
5. CCCC12[C]N1C2; barrier 75 kcal/mol, ΔE 45 kcal/mol
6. C1=CCCCCN=1; barrier 99 kcal/mol, ΔE -12 kcal/mol